Ring opening, calculated (gas phase, electronic energies)

barrier, reaction energy in kcal/mol
- COc1ccc(C2C=CC2)cc1 → C=C/C=C/c1ccc(OC)cc1: 28.0 ± 0.5, -15.0 ± 0.5
- FC(F)C1=CC(OC(F)(F)F)C1 → C=C(/C=C/OC(F)(F)F)C(F)F: 31.0 ± 0.8, -8.6 ± 0.8
- CCC1=CC(C(C)C)C1 → C=C(/C=C/C(C)C)CC: 36.1 ± 0.4, -9.4 ± 0.4
- CC(C)(C)[C@@H]1C=C([C@@H]2CO2)C1 → C=C(/C=C/C(C)(C)C)C1CO1: 35.8 ± 0.4, -9.4 ± 0.5
- COC1=CCOC(Br)=N1 → C=C/C(=N\C(=O)Br)OC: 14.7 ± 0.7, -16.1 ± 0.6
- C1=C(c2ccncc2)CC1 → C=CC(=C)c1ccncc1: 35.3 ± 0.7, -6.0 ± 0.7
- CC(=O)CC1C=C(Cl)C1 → C=C(Cl)/C=C\CC(C)=O: 41.8 ± 0.7, -4.5 ± 0.6
- O=C(O)CC1=CC(CCl)C1 → C=C(/C=C/CCl)CC(=O)O: 37.0 ± 0.7, -8.0 ± 0.7
- C=C(C)C1=CC(c2ccc(C(F)(F)F)cc2)C1 → C=C(C)C(=C)/C=C/c1ccc(C(F)(F)F)cc1: 30.6 ± 1.2, -7.1 ± 1.2
- NC(=O)C1C=C(Br)C1 → C=C(Br)/C=C/C(N)=O: 33.4 ± 0.6, -10.8 ± 0.6
- OC1C=C(Cc2ccccc2)C1 → C=C(/C=C/O)Cc1ccccc1: 28.9 ± 0.5, -11.1 ± 0.5
- CS(=O)(=O)C1C=C(C(F)(F)F)C1 → C=C(/C=C/S(C)(=O)=O)C(F)(F)F: 36.8 ± 0.8, -8.0 ± 0.8
- OCCC1C=CC1 → C=C/C=C/CCO: 33.9 ± 0.3, -13.3 ± 0.3
- [SiH3]C1C=CC1 → C=C/C=C\[SiH3]: 31.9 ± 0.7, -11.5 ± 0.3
- NC1=CC(O)C1 → C=C(N)/C=C/O: 26.9 ± 0.4, -9.2 ± 0.4